Lowest calculated barriers found (gas phase, no zero-point energy; reactants and products apart)

Start: COC(O)SF
1. COC=O.FS; ΔE +1 ± 1 kcal/mol, barrier 36 ± 1 kcal/mol
2. CO.O=CSF; ΔE +8 ± 1 kcal/mol, barrier 43 ± 1 kcal/mol
3. COC(F)SO; ΔE -3 ± 1 kcal/mol, barrier 48 ± 1 kcal/mol
4. COC(O)=S.F; ΔE -27 ± 1 kcal/mol, barrier 59 ± 1 kcal/mol
5. COC1OS1.F; ΔE +19 ± 1 kcal/mol, barrier 61 ± 2 kcal/mol
6. CSF.O=CO; ΔE -13 ± 1 kcal/mol, barrier 74 ± 1 kcal/mol

Start: C=NCC(=C)O.OC/C(Br)=N/P
1. C=NCC(=O)CC(Br)(CO)NP; ΔE -27 ± 1 kcal/mol, barrier 18 ± 1 kcal/mol
2. C=NCC(C)(O)P/N=C(\Br)CO; ΔE -24 ± 1 kcal/mol, barrier 41 ± 1 kcal/mol
3. C=NCC(=O)CN(P)C(Br)CO; ΔE -16 ± 1 kcal/mol, barrier 46 ± 1 kcal/mol

Start: C=C(Cl)/C=C1/CC2CN=C=C12
1. ClC1=CC2=C3C(=NCC3C2)C1; ΔE -59 ± 2 kcal/mol, barrier 6 ± 2 kcal/mol